Reactions found by calculation (gas phase, electronic energies; products apart; closed-shell steps only; machine-learned potential)

reactant: CSC(C)(C)[CH:1]([CH3:2])[NH2:3]
product: CSC(C)(C)[CH:1]=[CH2:2].[NH3:3]
bonds: broken C1-N3, C2-H4; formed N3-H4
reaction energy: 15.3 ± 0.6 kcal/mol
barrier: 71.0 ± 0.6 kcal/mol

reactant: C[S:1][C:2](C)(C)[CH:3](N)[CH3:4]
product: C[S:1][CH:3](N)[C:2](C)(C)[CH3:4]
bonds: broken S1-C2, C3-C4; formed S1-C3, C2-C4
reaction energy: 0.2 ± 0.6 kcal/mol
barrier: 82.0 ± 0.6 kcal/mol

reactant: CSC(C)(C)[CH:1]([CH3:2])[NH2:3]
product: CSC(C)(C)[CH:1]=[NH:3].[CH4:2]
bonds: broken C1-C2, N3-H4; formed C2-H4
reaction energy: 13.4 ± 0.6 kcal/mol
barrier: 86.4 ± 2.1 kcal/mol

reactant: CS[C:1](C)(C)[CH:2](C)[NH2:3]
product: CS[CH:1](C)C.C[CH:2]=[NH:3]
bonds: broken C1-C2, N3-H4; formed C1-H4
reaction energy: 18.7 ± 0.6 kcal/mol
barrier: 98.1 ± 0.6 kcal/mol


reactant: CS[C@@:2]1(C=[CH2:1])C[C@@H:3]1[CH3:4]
product: CS/[C:2](=C/[CH3:1])C[CH:3]=[CH2:4]
bonds: broken C2-C3, C4-H5; formed C1-H5
reaction energy: -4.4 ± 0.6 kcal/mol
barrier: 36.6 ± 0.6 kcal/mol

reactant: CS[C@@:2]1(C=[CH2:1])C[C@@H:3]1[CH3:4]
product: CS/[C:2](=C\[CH3:1])C[CH:3]=[CH2:4]
bonds: broken C2-C3, C4-H5; formed C1-H5
reaction energy: -4.9 ± 0.6 kcal/mol
barrier: 51.6 ± 0.6 kcal/mol

reactant: C=[CH:1][C@:2]1(SC)C[C@@H:3]1C
product: C=[C:1]=[C:2](C[CH2:3]C)SC
bonds: broken C1-H4, C2-C3; formed C3-H4
reaction energy: 4.8 ± 0.6 kcal/mol
barrier: 60.0 ± 2.1 kcal/mol

reactant: C[C@H]1C[C@@]1(S[CH3:3])[CH:2]=[CH2:1]
product: C[C@H]1C[C@]12S[CH2:3][CH2:1][CH2:2]2
bonds: broken C3-H4; formed C1-C3, C2-H4
reaction energy: -16.6 ± 0.6 kcal/mol
barrier: 93.1 ± 0.6 kcal/mol


reactant: CCC1=C([SH:1])[NH:2]CC1OC
product: CCC1=C([S-:1])[NH2+:2]CC1OC
bonds: broken S1-H3; formed N2-H3
reaction energy: 11.2 ± 0.7 kcal/mol
barrier: 34.9 ± 0.7 kcal/mol

reactant: CC[C:1]1=C([SH:2])NCC1OC
product: CC[C@@H:1]1C(=[S:2])NC[C@H]1OC
bonds: broken S2-H3; formed C1-H3
reaction energy: -18.0 ± 0.7 kcal/mol
barrier: 46.5 ± 0.7 kcal/mol

reactant: CCC1=[C:1](S)NC[CH:2]1[O:3][CH3:4]
product: CCC1=[CH:2]CN[CH:1]1S.[O:3]=[CH2:4]
bonds: broken C2-O3, C4-H5; formed C1-H5
reaction energy: 13.5 ± 0.7 kcal/mol
barrier: 49.8 ± 0.7 kcal/mol

reactant: COC1CNC([SH:3])=C1[CH2:2][CH3:1]
product: COC1CNC(=[S:3])C1=[CH2:2].[CH4:1]
bonds: broken C1-C2, S3-H4; formed C1-H4
reaction energy: 2.6 ± 0.7 kcal/mol
barrier: 60.5 ± 0.7 kcal/mol

reactant: CCC1=C(S)[NH:1][CH2:2][CH:3]1OC
product: CC/C(C(S)=[NH:1])=[C:3](\OC)[CH3:2]
bonds: broken N1-C2, C3-H4; formed C2-H4
reaction energy: 3.8 ± 0.7 kcal/mol
barrier: 88.2 ± 0.7 kcal/mol


reactant: C=C[N:1](C)[C:2](N)(CF)[NH2:3]
product: C=C[NH:1]C.N[C:2](CF)=[NH:3]
bonds: broken N1-C2, N3-H4; formed N1-H4
reaction energy: 8.1 ± 0.6 kcal/mol
barrier: 47.5 ± 0.6 kcal/mol

reactant: C[N:2](C=[CH2:1])[C:3](N)(N)[CH2:4]F
product: C/[N:2]=C\[CH3:1].N[C:3](N)=[CH:4]F
bonds: broken N2-C3, C4-H5; formed C1-H5
reaction energy: 17.8 ± 0.6 kcal/mol
barrier: 54.2 ± 0.6 kcal/mol

reactant: C=CN(C)[C:1](CF)([NH2:2])[NH2:3]
product: C=CN(C)[C:1](CF)=[NH:2].[NH3:3]
bonds: broken C1-N3, N2-H4; formed N3-H4
reaction energy: 7.0 ± 0.6 kcal/mol
barrier: 55.1 ± 0.6 kcal/mol

reactant: CN(C(N)(CF)[NH2:3])[CH:2]=[CH2:1]
product: CN1[C@](N)(CF)[NH:3][C@H:2]1[CH3:1]
bonds: broken N3-H4; formed C1-H4, C2-N3
reaction energy: 2.6 ± 0.6 kcal/mol
barrier: 77.1 ± 0.6 kcal/mol

reactant: CN(C(N)(CF)[NH2:3])[CH:2]=[CH2:1]
product: CN1[C@](N)(CF)[NH:3][C@@H:2]1[CH3:1]
bonds: broken N3-H4; formed C1-H4, C2-N3
reaction energy: 4.0 ± 0.6 kcal/mol
barrier: 78.3 ± 0.6 kcal/mol

reactant: CN(C(N)(CF)[NH2:3])[CH:2]=[CH2:1]
product: CN1C(N)(CF)[NH:3][CH2:1][CH2:2]1
bonds: broken N3-H4; formed C1-N3, C2-H4
reaction energy: -8.6 ± 0.6 kcal/mol
barrier: 80.9 ± 2.1 kcal/mol


reactant: CC(=[S:1])[CH2:2]CF
product: C/C([SH:1])=[CH:2]\CF
bonds: broken C2-H3; formed S1-H3
reaction energy: 4.6 ± 0.4 kcal/mol
barrier: 58.3 ± 0.4 kcal/mol

reactant: CC(=S)[CH2:1][CH2:2][F:3]
product: CC(=S)[CH:1]=[CH2:2].[FH:3]
bonds: broken C1-H4, C2-F3; formed F3-H4
reaction energy: 9.4 ± 0.4 kcal/mol
barrier: 59.1 ± 0.4 kcal/mol

reactant: C[C:1](=S)[CH2:2][CH2:3][F:4]
product: C[C:1](=S)[F:4].[CH2:2]=[CH2:3]
bonds: broken C1-C2, C3-F4; formed C1-F4
reaction energy: 20.6 ± 0.4 kcal/mol
barrier: 67.9 ± 0.4 kcal/mol

reactant: C[C:1](C[CH2:3]F)=[S:2]
product: C[C@@:1]1([SH:2])C[C@H:3]1F
bonds: broken C3-H4; formed C1-C3, S2-H4
reaction energy: 12.3 ± 0.4 kcal/mol
barrier: 68.5 ± 2.0 kcal/mol

reactant: C[C:1](C[CH2:3]F)=[S:2]
product: C[C@@H:1]1C[C@H:3](F)[S:2]1
bonds: broken C3-H4; formed C1-H4, S2-C3
reaction energy: -0.4 ± 0.4 kcal/mol
barrier: 69.3 ± 0.4 kcal/mol

reactant: C[C:1](C[CH2:3][F:4])=[S:2]
product: C[C:1]1([S:2][F:4])C[CH2:3]1
bonds: broken C3-F4; formed C1-C3, S2-F4
reaction energy: 20.0 ± 0.4 kcal/mol
barrier: 79.4 ± 0.4 kcal/mol


reactant: OS[C:1]1=C[CH2:2]1
product: OS[C:1]C=[CH2:2]
bonds: broken C1-C2
reaction energy: -6.2 ± 0.3 kcal/mol
barrier: 19.1 ± 0.4 kcal/mol

reactant: C1C(S[OH:1])=[CH:2]1
product: C1C(=S=[O:1])[CH2:2]1
bonds: broken O1-H3; formed C2-H3
reaction energy: -17.1 ± 0.3 kcal/mol
barrier: 37.2 ± 0.4 kcal/mol

reactant: O[S:1][C:2]1=[CH:3][CH2:4]1
product: O[S:1][CH2:4][C:2]#[CH:3]
bonds: broken S1-C2, C3-C4; formed S1-C4
reaction energy: -15.6 ± 0.3 kcal/mol
barrier: 61.7 ± 0.4 kcal/mol


reactant: C/C=C/[C:1](CN)([CH3:2])[NH:3]C
product: C/C=C/[C:1](CN)=[N:3]\C.[CH4:2]
bonds: broken C1-C2, N3-H4; formed C2-H4
reaction energy: 10.6 ± 0.6 kcal/mol
barrier: 91.4 ± 0.7 kcal/mol

reactant: CNC(C)(C[NH2:3])/[CH:2]=[CH:1]/C
product: CN[C@@]1(C)C[NH:3][C@@H:1](C)[CH2:2]1
bonds: broken N3-H4; formed C1-N3, C2-H4
reaction energy: -9.9 ± 0.6 kcal/mol
barrier: 97.1 ± 0.6 kcal/mol

reactant: C/C=[CH:1]/[C:2](C)(CN)[NH:3]C
product: C/[C:2](CN)=[N:3]/C.CC=[CH2:1]
bonds: broken C1-C2, N3-H4; formed C1-H4
reaction energy: 19.1 ± 0.6 kcal/mol
barrier: 104.0 ± 0.6 kcal/mol


reactant: O=[C:1]1[CH2:2][C:3](=S)[S:4]1
product: O=[C:1]=[CH2:2].S=[C:3]=[S:4]
bonds: broken C1-S4, C2-C3
reaction energy: 10.1 ± 0.4 kcal/mol
barrier: 39.8 ± 0.4 kcal/mol

reactant: O=[C:1]1[CH2:2][C:3](=S)[S:4]1
product: O=[C:1]=[S:4].S=[C:3]=[CH2:2]
bonds: broken C1-C2, C3-S4
reaction energy: 7.9 ± 0.4 kcal/mol
barrier: 43.3 ± 0.4 kcal/mol

reactant: O=[C:1]1[CH2:2]C(=[S:3])[S:4]1
product: O=[C:1]=[CH:2]C([SH:3])=[S:4]
bonds: broken C1-S4, C2-H5; formed S3-H5
reaction energy: 11.2 ± 0.4 kcal/mol
barrier: 55.5 ± 0.5 kcal/mol

reactant: O=C1SC(=[S:2])[CH2:1]1
product: O=C1SC([SH:2])=[CH:1]1
bonds: broken C1-H3; formed S2-H3
reaction energy: 12.2 ± 0.4 kcal/mol
barrier: 65.8 ± 0.4 kcal/mol